Computed barriers for different R in [R]C=CC=O ([1,3] hydrogen shift) (gas phase, no zero-point energy; closed-shell steps only; lowest routes found)

R = difluoromethyl: O=C/C=C/C(F)F → OC=C=CC(F)F

barrier, kJ/mol
O=C/C=C/OC(F)(F)F → OC=C=COC(F)(F)F: 290 ± 3
N#CC/C=C/C=O → N#CCC=C=CO: 302 ± 2
CS/C=C/C=O → CSC=C=CO: 302 ± 2
O=C/C=C/CC(=O)O → O=C(O)CC=C=CO: 303 ± 1
CC(=O)C/C=C/C=O → CC(=O)CC=C=CO: 303 ± 1
C#CC/C=C/C=O → C#CCC=C=CO: 304 ± 1
C=CC/C=C/C=O → C=CCC=C=CO: 306 ± 1
O=C/C=C/C(F)(F)F → OC=C=CC(F)(F)F: 306 ± 2
O=C/C=C/CCO → OC=C=CCCO: 306 ± 1
O=C/C=C/C1CCC1 → OC=C=CC1CCC1: 306 ± 1
CC#C/C=C/C=O → CC#CC=C=CO: 306 ± 1
CC(C)/C=C/C=O → CC(C)C=C=CO: 307 ± 1
C[Si](C)(C)/C=C/C=O → C[Si](C)(C)C=C=CO: 310 ± 2
O=C/C=C/C(F)F → OC=C=CC(F)F: 311 ± 2
C=CC=O → C=C=CO: 312 ± 1
O=C/C=C/B(O)O → OC=C=CB(O)O: 321 ± 2